Calculated reactions, lowest barriers found (electronic energies, gas phase; products apart, ions in contact; closed-shell steps only; machine-learned potential, ±0.7 kcal/mol)

{"reactant": "C=C(F)C1=CC1=O", "reactions_kcal_mol": [{"product": "C#CC(=C)F.[C-]#[O+]", "reaction_energy": -4.6, "barrier": 36.8, "type": "retro-[2+1] cycloaddition"}, {"product": "C=C(F)C#CC=O", "reaction_energy": -3.8, "barrier": 57.2}, {"product": "CC(F)=C=C=C=O", "reaction_energy": 2.8, "barrier": 68.9}, {"product": "C#CC1=CC1=O.F", "reaction_energy": 28.1, "barrier": 82.3, "type": "loss of hydrogen fluoride"}]}

{"reactant": "C[C@@H](SN)[C@](C)(O)C=O", "reactions_kcal_mol": [{"product": "C[C@H]1SN[C@@H](O)[C@@]1(C)O", "reaction_energy": -6.7, "barrier": 31.4}, {"product": "C[C@@H](SN)[C@]1(C)O[C@@H]1O", "reaction_energy": 16.4, "barrier": 55.2}, {"product": "C/C(O)=C\\O.C=CSN", "reaction_energy": 37.1, "barrier": 59.6}, {"product": "CC(=O)C(C)SN.[C-]#[O+].[H][H]", "reaction_energy": 22.5, "barrier": 66.6}, {"product": "C/C(C=O)=C(/C)SN.O", "reaction_energy": 10.6, "barrier": 74.1, "type": "loss of water"}]}

{"reactant": "CN1SCCCN(O)C1=O", "reactions_kcal_mol": [{"product": "CN1SCCC=NC1=O.O", "reaction_energy": -18.8, "barrier": 65.5, "type": "loss of water"}, {"product": "CNC(=O)N(O)CCC=S", "reaction_energy": 2.1, "barrier": 65.8}, {"product": "CN([C]O)SCCCN=O", "reaction_energy": 65.7, "barrier": 74.4}, {"product": "C=CCSN(C)/C(O)=N/O", "reaction_energy": 24.8, "barrier": 76.6}, {"product": "CCCSN(C)C(=O)N=O", "reaction_energy": 27.9, "barrier": 118.6}]}

{"reactant": "C=C=CC/C(Cl)=N/C(C)N", "reactions_kcal_mol": [{"product": "C=C=CCC#N.CC=[NH2+].[Cl-]", "reaction_energy": 4.8, "barrier": 21.0}, {"product": "C#CCN(C(=C)Cl)C(C)N", "reaction_energy": 19.0, "barrier": 48.5, "type": "[3,3] sigmatropic shift"}, {"product": "C=C[C@@H]1C[C@]1(Cl)/N=C(/C)N", "reaction_energy": -11.0, "barrier": 53.1}]}